Calculated start, saddle point and product (gas phase, electronic energies; ±0.7 kcal/mol)

C[Si](C)(C)CC#N.O=[N+]=O → C[Si](C)(C)CC#[N+][O-].N#[O+] (substitution at oxygen)

Start (Å)
C -0.21 -1.00 0.96
C -1.55 -0.77 0.48
N -2.61 -0.55 0.07
Si 1.09 0.13 0.10
C 1.00 -0.23 -1.72
C 0.62 1.88 0.48
C 2.73 -0.34 0.83
H 0.04 -2.05 0.79
H -0.19 -0.82 2.04
H 1.73 0.38 -2.26
H 0.01 0.01 -2.13
H 1.21 -1.27 -1.94
H 0.63 2.08 1.55
H 1.33 2.57 0.01
H -0.37 2.13 0.10
H 2.97 -1.39 0.63
H 3.52 0.27 0.39
H 2.75 -0.18 1.91
O -5.30 -0.84 0.13
N -4.88 -0.23 -0.70
O -4.55 0.40 -1.57

Saddle point (Å), 30.5 kcal/mol above the start
C -0.41 -0.92 1.02
C -1.59 -0.67 0.35
N -2.45 -0.31 -0.39
Si 1.03 0.21 0.15
C 0.90 -0.13 -1.66
C 0.62 1.95 0.62
C 2.55 -0.47 0.95
H -0.08 -1.95 0.91
H -0.44 -0.58 2.06
H 1.71 0.39 -2.19
H -0.04 0.22 -2.08
H 1.01 -1.19 -1.89
H 0.62 2.09 1.70
H 1.37 2.62 0.19
H -0.35 2.26 0.23
H 2.71 -1.52 0.70
H 3.42 0.09 0.58
H 2.53 -0.36 2.03
O -3.94 -0.93 -0.09
N -4.75 -0.62 -1.03
O -4.46 0.01 -1.96

Product (Å), 6.1 kcal/mol from the start
C -0.26 -1.09 1.11
C -1.65 -0.95 0.78
N -2.77 -0.83 0.54
Si 0.88 0.08 0.06
C 0.65 -0.40 -1.72
C 0.31 1.81 0.41
C 2.59 -0.26 0.69
H 0.03 -2.13 0.93
H -0.13 -0.86 2.16
H 1.29 0.21 -2.35
H -0.37 -0.25 -2.06
H 0.92 -1.44 -1.89
H 0.43 2.07 1.46
H 0.89 2.53 -0.17
H -0.74 1.97 0.15
H 2.88 -1.30 0.52
H 3.31 0.37 0.16
H 2.68 -0.04 1.75
O -3.98 -0.67 0.24
N -4.01 0.53 -1.16
O -2.98 0.83 -1.42

Changing bonds at start, saddle and product (Å; atoms numbered as listed): O19–N20 1.12, 1.28, 1.84; N3–O19 2.71, 1.64, 1.26